Computed activation energies (gas phase, no zero-point energy; relative to the pair in contact)

reactant: BrC#[C-:1].C[OH:2]
product: C[O:2]/[CH:1]=[C-]\Br
bonds: broken H3-O2; formed C1-H3, C1-O2
barrier: 28.6 ± 0.4 kcal/mol

reactant: BrC#[C-:1].O[CH3:2]
product: BrC#[CH:1].O[CH2-:2]
bonds: broken C2-H3; formed C1-H3
barrier: 54.5 ± 2.1 kcal/mol

reactant: BrC#[C-:1].[CH3:2][OH:3]
product: BrC#[C:1][CH3:2].[OH-:3]
bonds: broken C2-O3; formed C1-C2
barrier: 83.2 ± 0.5 kcal/mol

reactant: BrC#[C-:1].[CH3:2][OH:3]
product: BrC#[C:1][O-:3].[CH4:2]
bonds: broken H4-O3, C2-O3; formed C1-O3, H4-C2
barrier: 99.2 ± 2.1 kcal/mol

reactant: C=[N+]([O-])[O-:3].C[C:1](=O)[O:2]C(F)(F)F
product: C=[N+]([O-])[O:3][C:1](C)=O.FC(F)(F)[O-:2]
bonds: broken C1-O2; formed C1-O3
barrier: 1.1 ± 0.8 kcal/mol

reactant: C[C:1](=O)[O:2]C(F)(F)F.[O-][N+]([O-])=[CH2:3]
product: C[C:1](=O)[CH2:3][N+](=O)[O-].FC(F)(F)[O-:2]
bonds: broken C1-O2; formed C1-C3
barrier: 4.7 ± 0.9 kcal/mol